Calculated reactions, lowest barriers found (gas phase, electronic energies; reactants and products apart; closed-shell steps only)

**C=C(CC)OC(C)CN**
- C=CCN.CCC(C)=O: activation energy 2.00 ± 0.03 eV, ΔE = 0.27 ± 0.03 eV
- C/C=C\N.CCC(C)=O: activation energy 2.09 ± 0.03 eV, ΔE = -0.01 ± 0.03 eV
- C/C=C/N.C=C(O)CC: activation energy 3.03 ± 0.03 eV, ΔE = 0.51 ± 0.03 eV
- C=C(CC)O[C-](C)C[NH3+]: activation energy 3.20 ± 0.03 eV, ΔE = 2.97 ± 0.03 eV
- C#CCC.CC(O)CN: activation energy 3.49 ± 0.03 eV, ΔE = 1.28 ± 0.03 eV
- C=COC(=C)CC.CN: activation energy 3.68 ± 0.09 eV, ΔE = 1.15 ± 0.03 eV
- CC[C@]1(C)O[C@H](C)[C@H]1N: activation energy 4.00 ± 0.03 eV, ΔE = -0.15 ± 0.03 eV
- C=C(CC)OCC.C=N: activation energy 4.75 ± 0.03 eV, ΔE = 0.97 ± 0.03 eV

**C=C1CN=C(O)C(O)C1**
- C=C1CNC(=O)C(O)C1: activation energy 1.57 ± 0.03 eV, ΔE = -0.53 ± 0.03 eV
- C=C(C)C/N=C(/O)C=O: activation energy 2.02 ± 0.03 eV, ΔE = 0.74 ± 0.03 eV
- C[C@]12CN=C(O)[C@@]1(O)C2: activation energy 3.01 ± 0.03 eV, ΔE = 0.34 ± 0.03 eV
- C=C1C=CC(O)=NC1.O: activation energy 3.07 ± 0.03 eV, ΔE = 0.31 ± 0.03 eV
- C=C1CN(/C(O)=C/O)C1: activation energy 3.19 ± 0.03 eV, ΔE = 1.92 ± 0.03 eV
- OC1=N[C@H]2C[C@H]2C[C@H]1O: activation energy 3.20 ± 0.09 eV, ΔE = 0.35 ± 0.03 eV
- C=C1C=NC(O)=CC1.O: activation energy 3.37 ± 0.03 eV, ΔE = 0.66 ± 0.03 eV
- C=C(C[CH-][OH2+])CN=C=O: activation energy 3.60 ± 0.03 eV, ΔE = 3.57 ± 0.03 eV
- C=C(CC=O)C/N=C/O: activation energy 4.13 ± 0.03 eV, ΔE = 0.62 ± 0.03 eV

**CC1OC(C=O)=C1C=S**
- CC1SC=C1C(=O)C=O: activation energy 0.93 ± 0.03 eV, ΔE = -0.78 ± 0.03 eV
- C/C=C(\C=S)C(=O)C=O: activation energy 1.22 ± 0.03 eV, ΔE = -0.60 ± 0.03 eV
- CC1OC(=C=O)/C1=C\S: activation energy 1.48 ± 0.03 eV, ΔE = 0.76 ± 0.03 eV

**CCC(C)N(CC)OC**
- C/C=N/C(C)CC.CO: activation energy 2.52 ± 0.03 eV, ΔE = -0.95 ± 0.03 eV
- CC/N=C(\C)CC.CO: activation energy 2.62 ± 0.03 eV, ΔE = -0.89 ± 0.03 eV

**CP1CCC=N1.C[C@H]1N[C@@]1(O)Br**
- CC1NC1=O.CP1CCC(Br)N1: activation energy 0.38 ± 0.04 eV, ΔE = -0.31 ± 0.04 eV

**FC1CC(Cl)=N1**
- C=C(Cl)/N=C/F: activation energy 1.33 ± 0.02 eV, ΔE = -0.28 ± 0.02 eV
- FC1(Cl)CC=N1: activation energy 2.83 ± 0.02 eV, ΔE = 0.14 ± 0.02 eV
- C=CF.N#CCl: activation energy 2.90 ± 0.02 eV, ΔE = 0.65 ± 0.02 eV
- ClC1=NC=C1.F: activation energy 3.36 ± 0.02 eV, ΔE = 2.20 ± 0.02 eV